Calculated relative energies of isomers, eV (electronic energies, gas phase; best shapes found; machine-learned potential)

isomer,energy
C[C@@H]1C[C@@H](C)[C@H](C#N)O1,0.00
C=CCC(C)OCC#N,0.99 ± 0.03
C[C@@H]1C[C@H](C)N=C=CO1,2.11 ± 0.03
C[C@@H]1C[C@@H]2CC(=N2)CO1,2.18 ± 0.03

---

isomer,energy
O=NC1(O)NCOC=C1S,0.00
O=NC1(O)NCOCC1=S,0.32 ± 0.03
C=NC(O)(N=O)C(=S)CO,0.68 ± 0.03
NCOCC(=S)C(=O)N=O,0.94 ± 0.09
O=N[C@@]1(O)N2COC[C@@]21S,0.99 ± 0.03

---

isomer,energy
CNC1(C)CCBSC1=S,0.00
CNC1(C)CBSCC1=S,0.10 ± 0.03
CNC1(C)C[BH-]2C[S+]2C1=S,0.89 ± 0.03

---

isomer,energy
C=NN1CCN=C1NC,0.00
CNC1=NCCN=NC1,0.60 ± 0.03
C/N=C1\CN=NCCN1,0.77 ± 0.03
CNC12CN1NCC=N2,1.50 ± 0.03
C=NN1CC1(N=C)NC,2.10 ± 0.03

---

isomer,energy
C=C/N=C(/F)N(C=O)N=C,0.00
C=C=NC1(F)OCN1N=C,1.35 ± 0.03
C=C1CN=[N+]2COC2(F)[N-]1,1.91 ± 0.03
C#C/N=C(/F)OC/N=[NH+]/[CH2-],2.29 ± 0.03

---

isomer,energy
CC1=NN[C@@](F)(S)[C@@H]1SNN,0.00
CC1=N[NH2+][C@@](F)([S-])[C@@H]1SNN,0.64 ± 0.03
C[C@@H]1N=[NH+][C@@](F)([S-])[C@@H]1SNN,1.18 ± 0.03

---

isomer,energy
CCC1OC(=O)CC1(C)C,0.00
C=CC(C)(C)CC(=O)OC,0.98 ± 0.02
COC1(O)C=CC(C)(C)C1,1.32 ± 0.02
COC1=CC(C)(C)C(C)O1,1.53 ± 0.02
C=CC(C)(C)/C=C(\O)OC,2.20 ± 0.02

---

isomer,energy
C=C1CSC(C)C(=O)C(=N)C1,0.00
C=C(C=S)CO/C(C=N)=C\C,1.61 ± 0.03
C=C1COC(=C=N)C(C)SC1,1.64 ± 0.03
C=C(CO)CSC(C)=C=C=N,2.07 ± 0.03
C=CSCC(=C)COC#CN,3.26 ± 0.03

---

isomer,energy
C=C1C=CNC1O,0.00
C=C(C=O)CC=N,0.22 ± 0.02
O=C=C1CCNC1,0.25 ± 0.02
[O-]/C=C1\CC=[NH+]C1,1.70 ± 0.02
C/C(=C/[O-])CC#[NH+],2.11 ± 0.02
C1=C2CNC(C2)O1,2.46 ± 0.02

---

isomer,energy
CC(O)(C=O)OO,0.00
C[C@@]1(O)OO[C@H]1O,0.33 ± 0.01
C[C@@]1(OO)O[C@H]1O,0.84 ± 0.01